[3,3] sigmatropic shift, calculated (gas phase, electronic energies; closed-shell steps only)

reaction energy, barrier in kcal/mol
C=N/C(C)=C\OO/C=C/O>>C=N[C@](C)(C=O)[C@H](O)C=O  -84.4 ± 0.7  0.9 ± 0.7
CN(C)C1=C=NNC1=S>>CN(C)C1(C#N)SC1=N  -49.1 ± 2.1  1.3 ± 2.1
C=CCSC(C)=C(C)C>>C=CCC(C)(C)C(C)=S  -2.9 ± 0.6  23.3 ± 0.6
C=C=C(C1CC1)N(C)SC#N>>C=C(N=C=S)/C(=N/C)C1CC1  -32.2 ± 0.8  26.8 ± 0.8
C#CC(C)O/C(C=C)=C/N>>C=CC(=O)C(N)C=C=CC  -21.1 ± 0.7  28.8 ± 0.7
C=CC#CC(=C)OC(=C)C>>C=C=C=C(C=C)CC(C)=O  -11.8 ± 0.4  30.9 ± 0.5
C=COC1(C)N=NCO1>>CC1=NN(CC=O)CO1  -11.7 ± 0.6  32.1 ± 0.6
C=NC1(F)OC(OC)=C=CS1>>COC1=C(C=S)CN=C(F)O1  -50.0 ± 0.8  34.2 ± 0.8
C=CNC(C)C#CC>>CC=C=C(C)CC=N  -7.0 ± 0.6  35.3 ± 0.6
CC[C@H]1C=CC[C@H](C=S)C1>>C=C[C@H]1SC=CC[C@H]1CC  1.2 ± 0.7  37.6 ± 0.7
C=C=NC(=C=O)OC>>COC#COCC#N  15.9 ± 0.6  42.1 ± 0.6
SC#CC1CC=CC1>>C=CC1CC=C=C1S  42.2 ± 0.6  75.8 ± 0.6